Calculated start, saddle point and product (gas phase, electronic energies; ±0.6 kcal/mol)

C[C@@H]1CS[C@](O)(S)C1 → CC(CS)CC(O)=S

Start (Å)
C 0.075 -1.632 0.990
C -0.644 -0.292 0.909
C -1.639 -0.232 -0.250
S -0.634 0.067 -1.732
C 0.649 1.002 -0.815
O 0.672 2.375 -1.108
S 2.315 0.367 -1.274
C 0.292 0.890 0.674
H -0.634 -2.435 1.194
H 0.816 -1.622 1.788
H 0.586 -1.865 0.057
H -1.186 -0.131 1.844
H -2.181 -1.165 -0.390
H -2.353 0.580 -0.118
H 0.917 2.477 -2.033
H 1.936 -0.870 -1.603
H 1.196 0.837 1.277
H -0.231 1.817 0.918

Saddle point (Å), 34 kcal/mol above the start
C 0.284 -1.547 1.086
C -0.576 -0.305 0.877
C -1.545 -0.468 -0.301
S -0.721 0.113 -1.804
C 0.738 1.120 -0.780
O 0.802 2.439 -1.120
S 2.134 0.142 -1.316
C 0.201 0.987 0.637
H -0.348 -2.398 1.337
H 0.983 -1.389 1.907
H 0.872 -1.787 0.203
H -1.180 -0.163 1.776
H -1.866 -1.498 -0.444
H -2.428 0.160 -0.189
H 1.455 2.500 -1.828
H 0.551 -0.656 -1.826
H 1.054 1.073 1.311
H -0.457 1.843 0.805

Product (Å), 2 kcal/mol from the start
C 0.401 -1.571 0.632
C -0.425 -0.303 0.780
C -1.506 -0.170 -0.297
S -0.984 -0.383 -2.026
C 1.204 1.378 -0.281
O 0.478 2.214 -1.035
S 2.713 0.916 -0.676
C 0.446 0.959 0.942
H -0.250 -2.447 0.598
H 1.079 -1.686 1.478
H 1.000 -1.551 -0.276
H -0.973 -0.373 1.725
H -2.299 -0.890 -0.106
H -1.955 0.823 -0.260
H 0.999 2.404 -1.828
H -0.940 -1.719 -2.011
H 1.165 0.778 1.738
H -0.198 1.791 1.232

Bond lengths, start to saddle to product (Å; atoms in order): S4–C5 1.83, 2.05, 3.31; S7–H16 1.34, 1.84, 4.70; S4–H16 2.74, 1.49, 1.34